Cycloaddition, calculated (electronic energies, gas phase; relative to separate molecules; from a machine-learned potential, ±0.9 kcal/mol)

(barrier, reaction energy; kcal/mol)
NCOc1ccccc1.O=[O+][O-]>>NCO[C@]12C=CC=C[C@H]1OOO2  13.8  -26.7
NCc1ccc(N)cc1.O=[O+][O-]>>NC[C@]12C=CC(N)=C[C@H]1OOO2  9.1  -27.7
C#[N+][O-].NCc1ccc(N)cc1>>NC[C@]12C=CC(N)=C[C@H]1ON=C2  20.0  -13.7
C=C(C)SO.CC1=[C-][O+]=PC1>>C[C@]12[C]OP(C1)[C@@](C)(SO)C2  -2.4  -57.3
C=[N+](C)[O-].O=C/C=C/Oc1ccccc1>>CN1C[C@H]2C=CC=C[C@@]2(O/C=C/C=O)O1  31.6  -4.6
C#[N+][O-].Cc1ccc(/C=C/C=O)cc1>>CC1=CC=C(/C=C/C=O)[C@H]2C=NO[C@@H]12  17.2  -16.1